[R]CC(C)OC(=O)COC(F)(F)F: calculated barriers for 8 substituents R (gas phase, no zero-point energy; lowest routes found; ±0.9 kcal/mol)

R = formyl: CC(CC=O)OC(=O)COC(F)(F)F → C=CCC=O.O=C(O)COC(F)(F)F

barrier, kcal/mol
CC(CC=O)OC(=O)COC(F)(F)F → C=CCC=O.O=C(O)COC(F)(F)F: 52.4
CC(CS)OC(=O)COC(F)(F)F → C=CCS.O=C(O)COC(F)(F)F: 51.2
CCCC(C)OC(=O)COC(F)(F)F → C=CCCC.O=C(O)COC(F)(F)F: 49.7
C#CCCC(C)OC(=O)COC(F)(F)F → C#CCCC=C.O=C(O)COC(F)(F)F: 51.8
CC(CCl)OC(=O)COC(F)(F)F → C=CCCl.O=C(O)COC(F)(F)F: 53.1
CC(COC(F)(F)F)OC(=O)COC(F)(F)F → C=CCOC(F)(F)F.O=C(O)COC(F)(F)F: 52.6
CC(CO)OC(=O)COC(F)(F)F → C=CCO.O=C(O)COC(F)(F)F: 49.3
CC(C)OC(=O)COC(F)(F)F → C=CC.O=C(O)COC(F)(F)F: 51.2